Lowest calculated barriers found (gas phase, electronic energies; products apart; ±0.7 kcal/mol)

Reactant: C#C[C@H](CBr)[C@@](C)(N)OC
Product: C=C=CCBr.COC(C)=N
Reaction energy: 5.6 kcal/mol
Barrier: 43.3 kcal/mol

Reactant: C#C[C@H](CBr)[C@@](C)(N)OC
Product: C#CC(CBr)C(C)=N.CO
Reaction energy: 14.0 kcal/mol
Barrier: 57.0 kcal/mol

Reactant: C#C[C@H](CBr)[C@@](C)(N)OC
Product: C=C(N)OC.C=C=CCBr
Reaction energy: 18.0 kcal/mol
Barrier: 57.3 kcal/mol

Reactant: C#C[C@H](CBr)[C@@](C)(N)OC
Product: C=C1N[C@@](C)(OC)[C@H]1CBr
Reaction energy: -12.7 kcal/mol
Barrier: 72.7 kcal/mol

Reactant: C#C[C@H](CBr)[C@@](C)(N)OC
Product: C#CC(CBr)C(=C)OC.N
Reaction energy: 16.3 kcal/mol
Barrier: 75.3 kcal/mol